Easiest reactions found, calculated (gas phase, electronic energies; relative to separate molecules; products apart, ions in contact; closed-shell steps only; from a machine-learned potential)

**CC(SCSCF)C1(C)CC1**

| product | barrier (kcal/mol) | reaction energy (kcal/mol) |
|---|---|---|
| CSC(C)C1(C)CC1.FC=S | 65 ± 1 | 16 ± 1 |
| C/C=C(/C)CCSCSCF | 67 ± 1 | -4 ± 1 |
| C/C=C(/C)C(C)SCSCF | 68 ± 1 | -8 ± 1 |
| C=[S+]CF.CC([S-])C1(C)CC1 | 70 ± 2 | 68 ± 2 |
| C=C[C@@H](C)[C@@H](C)SCSCF | 75 ± 2 | -2 ± 1 |
| CC/C(C)=C(\C)SCSCF | 81 ± 2 | -7 ± 1 |

**CNO/C=C(/N)NC**

| product | barrier (kcal/mol) | reaction energy (kcal/mol) |
|---|---|---|
| C/N=C(\N)C=O.CN | 11 ± 1 | -40 ± 1 |

**CN1NC1O.N[SiH2]NCO**

| product | barrier (kcal/mol) | reaction energy (kcal/mol) |
|---|---|---|
| CN([C@@H](N)O)[Si@@H](N)NCO | 46 ± 2 | -79 ± 1 |

**CN1PC1(N)CO**

| product | barrier (kcal/mol) | reaction energy (kcal/mol) |
|---|---|---|
| CN([PH-])C(=[NH2+])CO | 11 ± 1 | 6 ± 1 |
| CN1[P-]C1([NH3+])CO | 49 ± 1 | 38 ± 1 |

**NNC(O)C=S.O=CC(=O)C=O**

| product | barrier (kcal/mol) | reaction energy (kcal/mol) |
|---|---|---|
| O=CC(=O)[C@@H](O)NN[C@@H](O)C=S | 26 ± 1 | -21 ± 1 |
| NN[C@@H](C=S)O[C@@H](O)C(=O)C=O | 37 ± 1 | -16 ± 1 |

**C=C(F)SCOC(F)=C=CC**

| product | barrier (kcal/mol) | reaction energy (kcal/mol) |
|---|---|---|
| C=C(F)SC=O.CCC#CF | 55 ± 1 | 18 ± 1 |
| C=CC#COCSC(=C)F.F | 70 ± 1 | 21 ± 1 |
| C=C(F)SCO.C=CC#CF | 74 ± 1 | 33 ± 1 |

**C=CNOC(S)(Br)C(=C)N**

| product | barrier (kcal/mol) | reaction energy (kcal/mol) |
|---|---|---|
| Br.C=CNOC(=S)C(=C)N | 26 ± 1 | 0 ± 1 |
| C=CNOC(=S)C(C)(N)Br | 28 ± 1 | -18 ± 1 |
| C=C(N)C(=O)Br.N=CCS | 48 ± 2 | -42 ± 1 |

**OC1CC(F)=C(Cl)C(Cl)(Cl)O1**

| product | barrier (kcal/mol) | reaction energy (kcal/mol) |
|---|---|---|
| Cl.OC1C=C(F)C(Cl)=C(Cl)O1 | 35 ± 1 | 14 ± 1 |
| O=CC/C(F)=C(/Cl)C(O)(Cl)Cl | 51 ± 1 | 11 ± 1 |
| C=C(F)C(Cl)C(Cl)(Cl)OC=O | 63 ± 1 | 7 ± 1 |
| FC1=C(Cl)C(Cl)(Cl)OC=C1.O | 65 ± 1 | 17 ± 1 |
| C/C(F)=C(/Cl)C(Cl)(Cl)OC=O | 90 ± 1 | 9 ± 1 |